Lowest calculated barriers found (gas phase, electronic energies; products apart; closed-shell steps only)

reaction, barrier, reaction energy (kcal/mol)
CB/N=C(/C)C#CC -> CB=NC(C)=C=CC | 44.1 ± 0.6 | -3.9 ± 0.6
CB/N=C(/C)C#CC -> CB1NC(C)=C=C1C | 67.9 ± 0.6 | +16.9 ± 2.1
CB/N=C(/C)C#CC -> C=C(C#CC)NBC | 68.6 ± 0.6 | -4.8 ± 0.6
CB/N=C(/C)C#CC -> C=[BH-]/[NH+]=C(/C)C#CC | 76.3 ± 0.6 | +27.6 ± 0.6
CCC(Br)CCCl -> Br.CC/C=C/CCl | 55.2 ± 0.5 | +23.0 ± 0.5
CCC(Br)CCCl -> Br.C/C=C\CCCl | 55.9 ± 0.5 | +23.1 ± 0.5
CCC(Br)CCCl -> C=CC(Br)CC.Cl | 64.4 ± 0.5 | +20.0 ± 0.5
CCC(Br)CCCl -> CCC(CCl)CBr | 75.0 ± 0.6 | +1.5 ± 0.5
CC1=CC(C)COS1 -> C/C=C/C(C)=S.C=O | 39.8 ± 0.6 | +17.3 ± 0.6
CC1=CC(C)COS1 -> C/C=C\C(C)=S.C=O | 44.6 ± 0.6 | +22.1 ± 0.6
CC1=CC(C)COS1 -> CC(=S=O)[C@@H]1C[C@H]1C | 52.0 ± 2.1 | +10.7 ± 0.6
CC1=CC(C)COS1 -> CC(C)=CC(C)=S=O | 57.6 ± 0.7 | +1.6 ± 0.6
CC1=CC(C)COS1 -> C/C(S)=C/C(C)C=O | 62.9 ± 2.1 | -7.2 ± 0.6
CC1=CC(C)COS1 -> CC/C=C\C(C)=S=O | 68.6 ± 0.6 | +5.3 ± 0.6
CCC(=C=NC)C(=O)S -> CCC(=C=NC)C(O)=S | 28.5 ± 0.6 | -0.6 ± 0.6
CCC(=C=NC)C(=O)S -> CCC(C#[N+]C)C(=O)[S-] | 42.9 ± 0.6 | +19.4 ± 0.6
CCC(=C=NC)C(=O)S -> CC/C(C1=NC1)=C(/O)S | 49.6 ± 0.7 | +19.6 ± 0.6
C/C=C(CC)\N=C(\C)Br -> C=C/C(CC)=N\C(C)Br | 43.5 ± 0.7 | +7.6 ± 0.6
C/C=C(CC)\N=C(\C)Br -> C=C(Br)N/C(=C\C)CC | 71.2 ± 0.6 | +12.4 ± 0.6
C/C=C(CC)\N=C(\C)Br -> C[C@@H](Br)N=C1[C@H](C)[C@H]1C | 71.6 ± 2.1 | +26.5 ± 0.6
C/C=C(CC)\N=C(\C)Br -> CCC1(/N=C(/C)Br)CC1 | 73.6 ± 0.8 | +11.1 ± 0.6
C/C([SiH3])=C\O/N=C/[SiH3] -> CC([SiH3])C=O.N#C[SiH3] | 20.4 ± 0.6 | -41.4 ± 0.6
O=C/N=C(/Cl)OCBr -> ClC1(Br)N=COCO1 | 44.5 ± 0.6 | -2.4 ± 0.6
O=C/N=C(/Cl)OCBr -> O=C(Cl)/N=C\OCBr | 51.5 ± 0.6 | -7.9 ± 0.6
O=C/N=C(/Cl)OCBr -> ClC1=NC(Br)OCO1 | 57.9 ± 0.6 | -7.2 ± 0.6
O=C/N=C(/Cl)OCBr -> CBr.O=C=NC(=O)Cl | 64.5 ± 0.6 | -18.5 ± 0.6
C=C=N/C(C)=C\CC -> C=C1N=C(C)C1CC | 41.4 ± 0.6 | -3.1 ± 0.6
C=C=N/C(C)=C\CC -> C=C=CCC.CC#N | 55.2 ± 0.6 | +8.5 ± 0.6
C=C=N/C(C)=C\CC -> C=C/C(C)=N\C(=C)C | 62.8 ± 0.6 | -8.8 ± 0.6